Loss of water, calculated barrier and reaction energy (gas phase, no zero-point energy; products apart; closed-shell steps only; machine-learned potential, ±3 kJ/mol)

(barrier, reaction energy; kJ/mol)
CC[C@H](C)[C@H](O)C(C)(C)O | CCC(C)C(O)=C(C)C.O | 310 | 36
CC/C(C)=N/C(O)(O)Cl | C=C(CC)/N=C(/O)Cl.O | 240 | 65
C[C@H]1[C@@H](O)[C@@H]1CCN | CC1C=C1CCN.O | 352 | 141
C[C@@H](N)C[C@H](C)O | C=CCC(C)N.O | 308 | 80
C[C@H]1[C@H](Cl)OC[C@]1(C)O | CC1=C(C)C(Cl)OC1.O | 300 | 42
C=C(Cl)S/C(C)=C/CO | C=CC(=C)SC(=C)Cl.O | 266 | 43
CC(Cl)(CO)SCC(=O)O | CC(Cl)(CO)SC=C=O.O | 312 | 134